Easiest reactions found, calculated (gas phase, no zero-point energy; reactants and products apart; from a machine-learned potential, ±0.6 kcal/mol)

**NC1=CCC(=O)O1**

| product | barrier (kcal/mol) | reaction energy (kcal/mol) |
|---|---|---|
| NC(=O)C1CC1=O | 45.0 | 24.7 |
| NC(=O)/C=C\C=O | 54.3 | 7.6 |
| NC(=O)CC=C=O | 57.9 | 6.6 |
| N=C=CCC(=O)O | 60.8 | 16.5 |
| Nc1ccc(O)o1 | 79.3 | 14.7 |


**CNC(NC)C(C)CN**

| product | barrier (kcal/mol) | reaction energy (kcal/mol) |
|---|---|---|
| C/N=C/C(C)CN.CN | 53.8 | 12.2 |
| CNC(NC)[C-](C)C[NH3+] | 69.0 | 62.9 |
| C=C(C)C(NC)NC.N | 71.9 | 10.6 |
| C=N.CCC(NC)NC | 104.8 | 22.0 |
| CNC(NC)C(C)(C)N | 114.0 | -5.2 |


**C=CO/C=C\C.OC(O)C1=CC1**

| product | barrier (kcal/mol) | reaction energy (kcal/mol) |
|---|---|---|
| C=COC(C=C)C1(C(O)O)CC1 | 25.5 | -50.3 |


**C1[BH-]2C3CC1[O+]23.ClCCCBr**

| product | barrier (kcal/mol) | reaction energy (kcal/mol) |
|---|---|---|
| ClCC[C@H](Br)CC[C@H]1CBO1 | 37.5 | -64.0 |